Isomers, calculated energies in kJ/mol (electronic energies, gas phase; best shapes found)

C=C[C@@H]1C[C@@H]1c1ccncc1 < C1=CCC2C=NC=CC2=CC1 < C1=N[C@@H]2C=C3[C@H]1C[C@H]2[C@@H]1C[C@H]31
0, 21 ± 3, 260 ± 3

CC1CCCSB(Br)C1=C=O < O=C1C[C@@H]2CCCSB2[C@H]1Br < CC1CCCSB1C(Br)=C=O < C=C(C)B(SCC)C(Br)=C=O < C=CCCCSBC(Br)=C=O
0, 60 ± 3, 110 ± 3, 187 ± 3, 226 ± 3

N#C[C@@]12OCB[C@@H](O1)C(=O)O2 < N#C[C@]12O[C][C@H](O1)B(O)CO2 < N#CC12OCBC(=C(O)O1)O2
0, 53 ± 3, 158 ± 3

C/N=C1\C=NCC1 < C=NC1=CNCC1 < C1CC2=NCC2N1 < C[N-]C1=CC[NH+]=C1 < C=NC(=C)[CH-][NH+]=C
0, 38 ± 2, 116 ± 2, 151 ± 9, 202 ± 2

CC1=CPO/C1=C\O < C[C@@]12P[C@@H]1[C@H](O)C2=O < C[C@@H]1C2=[O+][P-][C@@H]1[C@@H]2O < CC1=C2OP[C@@H]1[C@@H]2O
0, 97 ± 9, 308 ± 9, 400 ± 9

CN/C(C)=C(\C)C=S < C=C(NC)/C(C)=C/S < CNC1=C(C)C(S)C1 < CN=C=C(C)C(C)S < CN[C@@H]1C[C@H]2S[C@@]12C < C/[NH+]=C1\C[C@@H]([S-])[C@@H]1C
0, 36 ± 2, 61 ± 2, 65 ± 2, 74 ± 2, 188 ± 2

C=C(C)O[Si](C)(C)Cl < CC(=O)C[Si](C)(C)Cl < C=C(O)C[Si](C)(C)Cl
0, 46 ± 2, 99 ± 2

CC(=O)[C@@H]1C[C@H]1/C=C\O < O=C/C=C/CCC1CO1 < C[C@H](/C=C\C=O)[C@H]1CO1 < O/C=C\[C@@H]1C[C@H]1[C@H]1CO1 ≈ O/C=C\C1C/C1=C/CO
0, 67 ± 2, 77 ± 2, 126 ± 2, 126 ± 2

N[C@@H]1C[C@H]2CC[C@@H]1C2 < C[C@H]1CC[C@@H](C=N)C1 < N=CCC1CCCC1 < [NH3+][C@@H]1C[C@H]2CC[C-]1C2
0, 33 ± 2, 40 ± 2, 331 ± 2

CC/C(=N/N)OCO < C/C=C(/NN)OCO < C/C=C(/[N-]N)[OH+]CO
0, 67 ± 2, 317 ± 2